Computed reactions, easiest found (electronic energies, gas phase; reactants and products apart; machine-learned potential)

NO.O=C=CCC(F)(F)F

| product | barrier (eV) | reaction energy (eV) |
|---|---|---|
| NOC(=O)CCC(F)(F)F | 1.62 ± 0.03 | -1.76 ± 0.03 |

NC(=O)C(=O)C(N)=O

| product | barrier (eV) | reaction energy (eV) |
|---|---|---|
| N=C(O)C(=O)C(N)=O | 2.11 ± 0.02 | 0.41 ± 0.02 |
| N=C1OC1(O)C(N)=O | 2.27 ± 0.02 | 1.53 ± 0.02 |
| NC(=O)C1(O)NC1=O | 2.50 ± 0.03 | 1.43 ± 0.02 |

COCC(=C=O)CC=O

| product | barrier (eV) | reaction energy (eV) |
|---|---|---|
| COCC1C=COC1=O | 1.59 ± 0.02 | -0.93 ± 0.02 |
| C=C1CC(OC)OC1=O | 1.97 ± 0.02 | -1.34 ± 0.02 |
| C=C(C=O)CC=O.C=O | 2.29 ± 0.02 | 0.28 ± 0.02 |
| CO/C=C1/CCOC1=O | 2.71 ± 0.02 | -0.98 ± 0.02 |
| CO/C=C1\CCOC1=O | 2.86 ± 0.02 | -1.19 ± 0.02 |

CC(=C=O)c1ccc(Cl)cc1.F

| product | barrier (eV) | reaction energy (eV) |
|---|---|---|
| CC(C(=O)F)c1ccc(Cl)cc1 | 1.40 ± 0.04 | -1.24 ± 0.04 |
| C/C(=C(/O)F)c1ccc(Cl)cc1 | 1.72 ± 0.04 | -0.36 ± 0.04 |
| C/C(C(=O)F)=C1\C=CC(Cl)=CC1 | 1.77 ± 0.04 | -0.06 ± 0.04 |
| CC(=C=O)C1(F)C=CC(Cl)=CC1 | 2.55 ± 0.04 | 0.97 ± 0.04 |
| CC(F)c1ccc(Cl)cc1.[C-]#[O+] | 2.57 ± 0.04 | -0.49 ± 0.04 |
| CC(=C=O)C1=C[C@@H](F)[C@H](Cl)C=C1 | 2.80 ± 0.04 | 0.85 ± 0.04 |
| CC(=C=O)[C@@H]1C=CC(Cl)=C[C@H]1F | 2.97 ± 0.04 | 1.09 ± 0.04 |